Isomers by computed energy, kcal/mol (electronic energies, gas phase; best shapes found)

C=NSC1COC/C1=N/C < CN1SC2COC=C2N1C < C/N=[S+]/C1COC=C1[N-]C
0.0, 18.9 ± 0.8, 37.5 ± 2.1

CCC(F)C=O < CC(C=O)CF < CC/C(F)=C\O < O[C@@H]1CC[C@H]1F
0.0, 0.2 ± 0.4, 9.8 ± 0.4, 10.4 ± 0.4

NC1=NCOCC1SS < NC1=C(SS)COCN1 < N=C1NCOCC1SS < C=C(SS)/C(N)=N\CO < C=N[C@@H](N)[C@H](C=O)SS < N=C=NCOCCSS
0.0, 4.3 ± 0.6, 5.7 ± 0.6, 13.6 ± 0.6, 20.4 ± 0.6, 23.3 ± 0.6

CCC(F)C(=O)OC < CC[C@@H](F)[C@@]1(O)CO1 < CC/C(F)=C(\O)OC < CO[C@@]1(O)[C@H](C)[C@H]1F
0.0, 26.4 ± 0.6, 30.3 ± 0.6, 39.0 ± 0.6

CC(C)/C=N\OC(=O)CS < CC(C)/C=N\OC1(O)CS1 < CC(C)/C=N\O/C(O)=C\S
0.0, 17.8 ± 0.7, 19.6 ± 0.7

CC(=O)OCC(F)c1ccco1 < C[C@@]1(O)OCC(F)=C2OC=C[C@@H]21 < C[C@@]1(O)OCC(F)=C2OC=C[C@H]21 < CC(=O)O[C@@H]1[C@@H](F)[C@]12C=CCO2 < C=C1OC[C@@H](F)[C@@H]2OC=C[C@H]2O1 < C[C@@]12OC[C@@H](F)[C@]3(C=C[C@H]1O3)O2
0.0, 26.7 ± 0.8, 28.1 ± 0.8, 38.1 ± 0.8, 40.6 ± 0.8, 72.2 ± 0.8